Loss of chloromethane: 4 computed examples (gas phase, no zero-point energy; products apart; closed-shell steps only; from a machine-learned potential)

barrier, reaction energy in kJ/mol
- C=CCC(C)(CCl)NC → C=CC/C(C)=N/C.CCl: 332 ± 9, 72 ± 3
- CO/C(CC=O)=N/CCCl → C=N/C(=C\C=O)OC.CCl: 334 ± 3, 113 ± 3
- CC(C)(C)C(N)(F)CCl → CC(C)(C)C(=N)F.CCl: 390 ± 3, 68 ± 3
- CO/C(C[SiH3])=N/CCCl → C=N/C(=C\[SiH3])OC.CCl: 344 ± 3, 132 ± 3